Easiest reactions found, calculated (gas phase, electronic energies; reactants and products apart; closed-shell steps only; machine-learned potential)

**NC1CN=N1.O=C1OC12CC2**
* N[C@H]1C=NN1[C@]1(O)OC12CC2, energy change -15.3 ± 0.8 kcal/mol   activation energy 42.9 ± 0.8 kcal/mol  (addition)

* * *

**O=CC1=CCC1O**
* C=C/C(C=O)=C/O, energy change -19.6 ± 0.3 kcal/mol   activation energy 23.4 ± 0.3 kcal/mol  (ring opening)
* C=C/C(C=O)=C\O, energy change -14.2 ± 0.3 kcal/mol   activation energy 39.9 ± 0.3 kcal/mol  (ring opening)
* O=CCC=C=CO, energy change 8.5 ± 0.3 kcal/mol   activation energy 41.0 ± 0.3 kcal/mol
* O=C/C=C/CC=O, energy change -16.6 ± 0.3 kcal/mol   activation energy 76.5 ± 0.3 kcal/mol
* CC=C(C=O)C=O, energy change -19.0 ± 0.3 kcal/mol   activation energy 79.0 ± 0.3 kcal/mol
* O=C[C@]12CC[C@H]1O2, energy change 11.0 ± 0.3 kcal/mol   activation energy 82.7 ± 0.3 kcal/mol
* O/C=C1\C=CC1O, energy change 12.9 ± 0.3 kcal/mol   activation energy 82.8 ± 0.3 kcal/mol  ([1,5] hydrogen shift)

* * *

**CC[C@](C)(Cl)/C(=N/C)[C@@H](C)O**
* C=C.CN/C(=C(\C)Cl)C(C)O, energy change 30.8 ± 0.8 kcal/mol   activation energy 59.8 ± 0.8 kcal/mol  (loss of ethylene)
* C=N/C(=C(/C)CC)C(C)O.Cl, energy change 18.1 ± 0.8 kcal/mol   activation energy 62.7 ± 0.8 kcal/mol  (loss of hydrogen chloride)
* C=N/C(=C/C)C(C)(Cl)CC.O, energy change 14.8 ± 0.8 kcal/mol   activation energy 68.9 ± 0.8 kcal/mol  (loss of water)
* [CH2-]/[NH+]=C(\[C@@H](C)O)[C@@](C)(Cl)CC, energy change 27.9 ± 0.8 kcal/mol   activation energy 69.8 ± 0.8 kcal/mol  ([1,2] hydrogen shift)
* C=C/C(=N\C)C(C)(Cl)CC.O, energy change 12.7 ± 0.8 kcal/mol   activation energy 70.5 ± 0.8 kcal/mol  (loss of water)

* * *

**BrC1N=CON1.S=C1OC=C1Cl**
* S=C1OC[C@]1(Cl)[C@H]1N=C(Br)NO1, energy change -35.1 ± 0.8 kcal/mol   activation energy 34.1 ± 0.9 kcal/mol  (addition)
* ClC1=CO[C@H]1S[C@@H]1N=C(Br)NO1, energy change -9.1 ± 0.8 kcal/mol   activation energy 36.6 ± 0.9 kcal/mol  (addition)

* * *

**FC#CC1(Cl)CCC1**
* FC(Cl)=C=C1CCC1, energy change -11.5 ± 0.6 kcal/mol   activation energy 47.9 ± 0.6 kcal/mol  ([1,3] shift of a group)
* Cl.FC#CC1=CCC1, energy change 17.7 ± 0.6 kcal/mol   activation energy 54.5 ± 0.6 kcal/mol  (loss of hydrogen chloride)
* F[C]C1=C(Cl)CCC1, energy change -1.2 ± 0.6 kcal/mol   activation energy 55.9 ± 0.6 kcal/mol  ([1,2] shift of a group)
* FC1=C=C(Cl)CCC1, energy change -18.7 ± 0.6 kcal/mol   activation energy 75.5 ± 0.6 kcal/mol  ([1,3] shift of a group)
* C=CC(C)(Cl)C#CF, energy change -2.4 ± 0.6 kcal/mol   activation energy 82.0 ± 2.1 kcal/mol

* * *

**CC/C([SiH3])=C/N**
* CCC([SiH3])C=N, energy change 1.0 ± 0.4 kcal/mol   activation energy 61.0 ± 0.4 kcal/mol  ([1,3] hydrogen shift)